Calculated barriers (gas phase, no zero-point energy; relative to separate molecules; ±0.6 kcal/mol)

CC1CO1.NC(N)F

| product | barrier (kcal/mol) |
|---|---|
| CC(F)CO.N=CN | 53.5 |
| CC(O)CF.N=CN | 54.8 |